Addition: 6 computed examples (gas phase, no zero-point energy; relative to separate molecules; closed-shell steps only; from a machine-learned potential, ±0.8 kcal/mol)

reaction energy in kcal/mol
C=C1PC1=N.OCOCS → N=C1PC1CSCOCO: -27
C=CN(C)C=C.O=C=NC#CO → C=CN(C)C(C)C(=C=O)N=C=O: -55
CC(S)=C(N)N.O[C@@H]1C(=S)[C@@H]1Cl → C[C@]([S-])(S[C@@H]1[C@@H](O)[C@H]1Cl)C(N)=[NH2+]: -32
CC(C)=N[SiH3].C[SiH]1CNC1 → CC(C)N([SiH3])[Si]1(C)CNC1: -42
C=COSCC.COCNC=O → CCSOC(C)N(C=O)COC: -25
C=C1PC1=N.OCOCS → CC1(OCOCS)PC1=N: -19